Isomers by computed energy, kcal/mol (electronic energies, gas phase; best shapes found)

BC[C@@H](C)C[C@H](S)Cl  0.0
CC(/C=C/Cl)C[BH2-][SH2+]  9.8 ± 0.6
BCC(C)C[CH-][SH+]Cl  32.2 ± 0.6

C[SiH2]O/C=C/C(C)C  0.0
CCC/C=C/O[SiH2]C  0.2 ± 0.6
C=C(CC)CO[SiH2]C  2.5 ± 0.6
C=CC(C)CO[SiH2]C  3.1 ± 0.6
C[SiH2]O[C@H]1C[C@@H](C)C1  3.1 ± 0.6
C[SiH2]OC[C@@H]1C[C@@H]1C  9.3 ± 0.6

CC1=CBNC1(C)C  0.0
C=C(C)/C(C)=C\BN  16.1 ± 0.6
C/C=C1/BNC1(C)C  27.5 ± 0.6
B=NC(C)(C)C(=C)C  32.0 ± 0.6

C/C=C1\C[C@@](C)(P)C[C@@H]1N  0.0
C/C=C(/C=N)CC(C)(C)P  10.7 ± 0.7
C/C=C(\C)C(N)CC(C)=P  14.6 ± 0.7
C/C=C\CC(C)(P)CC=N  14.9 ± 0.7
C=C(CC)C(N)CC(C)=P  15.2 ± 0.7
CC=C=CC(C)(P)C[CH-][NH3+]  90.1 ± 0.7
C[C@@H]1P[C@]2(C)C[C@@H]1[C@@H](N)C2  98.8 ± 0.8

N#C/C=C\[C]SC(=O)F  0.0
[C-]#[N+]C1(SC(=O)F)C=C1  7.0 ± 2.1
O=C(F)SC1=CC=C=N1  16.5 ± 2.1

O=C1C=C[Si@@H](CO)[C@@H]1Br  0.0
C#C[C@@H](Br)[Si@@H](C=O)CO  45.8 ± 0.6
OC[Si@@H]1[C@@H]2C=C(O2)[C@H]1Br  85.8 ± 0.6